Lowest calculated barriers found (gas phase, electronic energies; reactants and products apart; machine-learned potential)

From C=C(C)/C=N\Cl.CC(Cl)c1nc(=O)oo1
* C=C(/C=N\Cl)C[C@]1(O)N=C([C@H](C)Cl)OO1, Ea = 43.1 ± 1.1 kcal/mol, ΔE = -1.9 ± 1.1 kcal/mol


From C=C(CC)NCl.S=CC1CC1
* CC/C(CC(S)C1CC1)=N\Cl, Ea = 9.2 ± 0.8 kcal/mol, ΔE = -30.8 ± 0.8 kcal/mol
* CCC(CSC=C1CC1)NCl, Ea = 38.4 ± 0.8 kcal/mol, ΔE = -8.0 ± 0.8 kcal/mol


From N=C=CCCN.OC1([SiH3])CN1
* NCC/C=C/N[SiH2]C1(O)CN1, Ea = 33.6 ± 0.8 kcal/mol, ΔE = -53.9 ± 0.8 kcal/mol
* N=C(CCCN)OC1([SiH3])CN1, Ea = 34.5 ± 0.8 kcal/mol, ΔE = -36.2 ± 0.8 kcal/mol


From CPN(C)C=O
* C/N=C/OPC, Ea = 32.3 ± 0.4 kcal/mol, ΔE = 9.8 ± 0.4 kcal/mol
* CN1C(O)P1C, Ea = 57.3 ± 0.5 kcal/mol, ΔE = 26.4 ± 0.4 kcal/mol
* C/N=C\O.C=P, Ea = 63.0 ± 0.5 kcal/mol, ΔE = 46.6 ± 0.4 kcal/mol
* CO/C=N/PC, Ea = 67.7 ± 0.4 kcal/mol, ΔE = 15.5 ± 0.4 kcal/mol
* C/N=P\C.C=O, Ea = 71.3 ± 0.5 kcal/mol, ΔE = 45.0 ± 0.4 kcal/mol
* CN=C=O.CP, Ea = 77.4 ± 0.4 kcal/mol, ΔE = 19.6 ± 0.4 kcal/mol
* CC=O.CN=P, Ea = 92.3 ± 0.4 kcal/mol, ΔE = 44.5 ± 0.4 kcal/mol